Calculated reaction path (electronic energies, gas phase; from a machine-learned potential, ±3 kJ/mol)

CNC(SS)/C(O)=C(\Cl)C=N → CNC(SS)C(=O)/C(Cl)=C\N ([1,5] hydrogen shift)

Reactant (Å):
C 0.4 -0.5 -2.9
N -0.3 -0.2 -1.7
C 0.6 0.1 -0.6
S 1.7 -1.3 -0.1
S 0.5 -2.9 -0.1
C -0.2 0.4 0.6
O -1.4 -0.2 0.7
C 0.2 1.3 1.6
Cl 1.8 2.1 1.5
C -0.5 1.6 2.8
N -1.7 1.1 2.9
H -0.3 -0.7 -3.7
H 1.0 0.3 -3.2
H 1.0 -1.4 -2.8
H -1.0 -0.9 -1.4
H 1.3 0.9 -0.8
H 0.7 -3.3 -1.3
H -1.8 0.1 1.6
H -0.1 2.3 3.5
H -2.1 1.4 3.8

Transition state (Å), 10 kJ/mol above it:
C 0.4 -0.6 -2.9
N -0.3 -0.2 -1.7
C 0.6 0.1 -0.6
S 1.8 -1.3 -0.1
S 0.5 -2.9 -0.0
C -0.2 0.5 0.6
O -1.4 -0.1 0.7
C 0.3 1.3 1.6
Cl 1.8 2.0 1.5
C -0.5 1.6 2.7
N -1.7 1.0 2.8
H -0.4 -0.8 -3.7
H 1.0 0.3 -3.3
H 1.0 -1.5 -2.8
H -1.0 -0.8 -1.4
H 1.3 0.9 -0.9
H 0.6 -3.3 -1.3
H -1.8 0.3 1.8
H -0.1 2.2 3.5
H -2.2 1.2 3.7

Product (Å), at -36 kJ/mol:
C 0.5 -0.6 -3.0
N -0.2 -0.2 -1.8
C 0.6 0.1 -0.7
S 1.8 -1.2 -0.1
S 0.6 -2.8 -0.0
C -0.3 0.4 0.5
O -1.4 -0.1 0.6
C 0.2 1.2 1.6
Cl 1.8 1.9 1.5
C -0.5 1.5 2.7
N -1.7 1.0 3.0
H -0.2 -0.8 -3.8
H 1.1 0.2 -3.3
H 1.1 -1.5 -2.9
H -1.0 -0.8 -1.5
H 1.2 1.0 -0.9
H 0.7 -3.2 -1.3
H -2.2 0.4 2.3
H -0.1 2.1 3.5
H -2.2 1.3 3.8

Bond lengths, start to saddle to product (Å; atoms in order): O7–H18 1.00, 1.17, 1.93; N11–H18 1.66, 1.29, 1.01


OCCCSCCCO → C=CCSCCCO.O (loss of water)

Reactant (Å):
C 1.2 -0.7 -0.6
S -0.5 -1.4 -0.5
C -1.4 0.1 -0.0
C 1.9 -0.6 0.8
C 2.2 -1.9 1.4
O 3.1 -2.7 0.7
C -1.6 1.1 -1.1
C -2.3 2.4 -0.6
O -3.6 2.1 -0.1
H 1.2 0.2 -1.2
H 1.8 -1.5 -1.2
H -0.8 0.6 0.8
H -2.3 -0.2 0.4
H 2.8 -0.0 0.6
H 1.2 0.0 1.4
H 1.3 -2.5 1.5
H 2.6 -1.7 2.4
H 4.0 -2.2 0.7
H -2.1 0.7 -1.9
H -0.6 1.5 -1.5
H -1.8 2.8 0.2
H -2.4 3.1 -1.4
H -4.1 1.7 -0.9

Transition state (Å), 297 kJ/mol above it:
C 1.0 -0.9 -0.7
S -0.8 -1.4 -0.6
C -1.5 0.1 -0.0
C 1.6 -0.8 0.6
C 2.1 -2.0 1.3
O 3.9 -1.7 0.9
C -1.7 1.1 -1.1
C -2.2 2.5 -0.6
O -3.5 2.4 0.1
H 1.0 -0.0 -1.3
H 1.4 -1.7 -1.3
H -0.9 0.5 0.8
H -2.5 -0.1 0.4
H 3.1 -0.8 0.5
H 1.3 0.0 1.2
H 2.0 -2.9 0.8
H 2.2 -2.0 2.4
H 4.4 -1.5 1.6
H -2.4 0.8 -1.9
H -0.8 1.3 -1.6
H -1.5 2.9 0.2
H -2.3 3.2 -1.4
H -4.1 2.1 -0.5

Product (Å), at 35 kJ/mol:
C 0.4 -1.8 -0.3
S -1.4 -1.7 -0.2
C -1.7 0.0 0.1
C 1.0 -1.6 1.1
C 1.9 -2.4 1.6
O 2.6 0.7 -0.3
C -1.1 1.0 -0.9
C -1.5 2.4 -0.6
O -2.9 2.6 -0.6
H 0.8 -1.0 -1.0
H 0.7 -2.8 -0.6
H -1.3 0.3 1.1
H -2.7 0.1 0.2
H 2.7 -0.0 0.3
H 0.7 -0.7 1.6
H 2.3 -3.3 1.1
H 2.4 -2.2 2.6
H 3.5 1.0 -0.5
H -1.4 0.7 -1.9
H -0.0 1.0 -0.9
H -1.2 2.7 0.4
H -1.0 3.1 -1.3
H -3.2 2.5 -1.5

Bond lengths, start to saddle to product (Å; atoms in order): C4–H14 1.09, 1.45, 2.42; C5–O6 1.42, 1.83, 3.73; O6–H14 2.68, 1.23, 0.96